Calculated relative energies of isomers, kcal/mol (gas phase, no zero-point energy; best shapes found; ±0.6 kcal/mol)

O=C(Cl)C(F)Br  0.0
O/C(Cl)=C(/F)Br  19.8
O/C(Br)=C(/F)Cl  19.8

CS/C(Cl)=C(/CCl)C(C)=N  0.0
C=C(N)/C(CCl)=C(/Cl)SC  1.9
CSC1(Cl)CC(N)=C1CCl  2.0

CC(=N)C(C)(C)N  0.0
C=C(N)C(C)(C)N  3.0
C[C@@]1(N)C[C@]1(C)N  14.9
CC(=N)C[C-](C)[NH3+]  56.9
C[C@@]1(N)[CH-][C@]1(C)[NH3+]  76.3

N[C@]1(Cl)N[Si@](N)(O)CO1  0.0
N/C(Cl)=N\[Si](N)(O)CO  1.1
COC(N)(Cl)N[Si](N)=O  25.6

C=C1NCCCC1(C)C  0.0
C=C1NCC(C)C1(C)C  0.5
C=NC(=C)C(C)(C)CC  18.1

CN(N)C#CC1C=CSC1  0.0
C/C(C#CN(C)N)=C\C=S  6.2
C[N+](=N)/[C-]=C/C1C=CSC1  12.3